Computed reactions, easiest found (gas phase, no zero-point energy; relative to separate molecules; machine-learned potential, ±0.5 kcal/mol)

reaction, barrier, reaction energy (kcal/mol)
C=CO.Cc1ccc(C=O)cc1>>Cc1ccc(C(O)CC=O)cc1  15.4  -20.7
C=CO.Cc1ccc(C=O)cc1>>CC1=C[C@H]2C[C@@H](O)OC=C2C=C1  35.6  -0.8
C=CO.Cc1ccc(C=O)cc1>>CC1=CC=C(C=O)C(CC=O)C1  43.9  -2.6
C=CO.Cc1ccc(C=O)cc1>>C=C(O)[C@@]1(C=O)C=C[C@H](C)C=C1  67.5  13.6